Computed reactions and their energies (gas phase, no zero-point energy; products apart; machine-learned potential, ±0.6 kcal/mol)

Start: CNNC(C)OC#N
1. C/C=N/NC.N=C=O; ΔE = -11 kcal/mol
2. CC1NN1C.N=C=O; ΔE = 2 kcal/mol